[1,2] shift of a group, calculated (electronic energies, gas phase; closed-shell steps only)

(reaction energy, barrier; kcal/mol)
C=C/C=C(/C(=O)C1CCC1)[N+](=O)[O-] → C=C/C=C(\ON=O)C(=O)C1CCC1: -2.3 ± 0.9, 55.5 ± 0.9
CC1=NC(=O)C(C)(Cl)S1 → Cc1nc([O-])c(C)[s+]1Cl: 28.9 ± 0.6, 45.6 ± 2.1
C1NN2CC1CP2 → C1N=[PH]2CC1CN2: -9.9 ± 0.5, 52.0 ± 2.1
O=C1C=C(Cl)C([O-])(F)O1 → O=C1OC([O-])=CC1(F)Cl: -2.3 ± 0.6, 12.4 ± 0.6
CCC(Br)(Br)COC → CC[C-](COC)[Br+]Br: 48.6 ± 0.7, 66.8 ± 2.1
CC1(N)N=CCC1=O → CC1([O-])CC=[N+]=C1N: 33.5 ± 0.6, 47.0 ± 0.6
N#CSC1CO1 → N#C[S+]1[CH-]CO1: 39.0 ± 0.4, 52.2 ± 2.0
C=C/C=C\C(=O)[N+](=O)[O-] → C=C/C=C\C(=O)ON=O: -11.9 ± 0.6, 32.3 ± 0.6
[SiH3]C1=NN1 → [SiH3][NH+]1[C-]=N1: 1.1 ± 0.3, 21.3 ± 0.3
[C-]#[N+]CC(=N)OC(=O)Cl → N#CCC(=N)OC(=O)Cl: -23.8 ± 0.6, 43.3 ± 0.6
C/C=C(\NC)[SiH2]N → CN[C]C(C)[SiH2]N: 28.2 ± 0.5, 35.3 ± 0.5
C=C/C=C(/C(=O)CC=C)[N+](=O)[O-] → C=C/C=C(\ON=O)C(=O)CC=C: -3.0 ± 0.8, 55.3 ± 0.8